Calculated reactions (electronic energies, gas phase; products apart; from a machine-learned potential, ±0.4 kcal/mol)

reactant: C1CC(=[C:4]=[CH:3]C(=[O:1])[OH:2])O1
product: C1C/C(=[CH:4]\[CH:3]2C(=[O:2])[O:1]2)O1
bonds: broken O2-H5; formed O1-C3, C4-H5
barrier: 40.6 kcal/mol
reaction energy: 7.8 kcal/mol

reactant: O=C(O)C=C=[C:1]1[CH2:2][CH2:3][O:4]1
product: O=C(O)C=C=[C:1]=[O:4].[CH2:2]=[CH2:3]
bonds: broken C1-C2, C3-O4
barrier: 58.5 kcal/mol
reaction energy: 10.5 kcal/mol

reactant: O=[C:1](O)[CH:2]=C=C1OC[CH2:3]1
product: C(C1=[CH:3]CO1)#[CH:2].O=[CH:1]O
bonds: broken C1-C2, C3-H4; formed C1-H4
barrier: 86.3 kcal/mol
reaction energy: 33.3 kcal/mol